Easiest reactions found, calculated (gas phase, no zero-point energy; products apart; machine-learned potential)

# C#CCC(C#N)SC

| product | barrier (kJ/mol) | reaction energy (kJ/mol) |
|---|---|---|
| C=C=CN=C=CSC | 223 ± 2 | 120 ± 2 |
| C#CCC=C=N.C=S | 235 ± 2 | 214 ± 2 |
| CSC1CC#CC1=N | 381 ± 2 | 230 ± 3 |
| C#C/C=N\C=C\SC | 399 ± 2 | 77 ± 2 |
| C#C/C=N\C=C/SC | 408 ± 2 | 76 ± 2 |
| CSC1=C=NC=CC1 | 424 ± 9 | 99 ± 2 |